Calculated relative energies of isomers, kJ/mol (electronic energies, gas phase; best shapes found; ±3 kJ/mol)

C[Si](C)(C)O/C=C\CCl  0
C[Si](C)(C)O/C=C/CCl  2
C[Si](C)(C)C(O)/C=C\Cl  130
C[Si](C)(C)C(O)/C=C/Cl  132
C=COC(Cl)[Si](C)(C)C  149
C[Si](C)(C)[C@@H](Cl)[C@@H]1CO1  165
C[Si](C)(C)[C@@H]1O[C@H]1CCl  167
C[Si]1(C)C[C@@H]1[C@@H](O)CCl  183

---

[NH2+]=C(O)CC=O  0
[NH2+]=C1CC(O)O1  50
N=C(O)CC=[OH+]  169

---

C=NC1NC(=O)C=C1C  0
C=NC(N)C(=C)C=C=O  151
N[C@@H]1N2CC[C@@]12C=C=O  226

---

C#CC(CF)OB(F)F  0
C#CC(F)COB(F)F  0
C#CC1C[O+]1[B-](F)(F)F  39

---

C=C1CCC(=S)C1(C)C  0
C[C@@]12CCC(=S)[C@]1(C)C2  2
C=C1CC=C(S)C1(C)C  12
C=C(C)C(=C)CCC=S  85
CC1(C)C(=S)[C@@H]2C[C@@]21C  94

---

C/C=C/CC1COC(=S)C1=S  0
C=CCCC1COC(=S)C1=S  13
C=C[C@@H]1C[C@H](CO)C(=S)C1=S  22
C=C[C@@H]1C[C@@H]2CO[C@@]1(S)C2=S  29
C=C[C@@H]1C[C@@H](C=S)COC1=S  33
C=C[C@@H]1C[C@@H]2C=[O+][C@@]1(S)[C@@H]2[S-]  166
C=C[C@@H]1C[C@@H]2CO[C@]13S[C@]23S  290